Calculated barriers (gas phase, electronic energies; relative to separate molecules; closed-shell steps only; from a machine-learned potential)

reactant: CCC(=O)C1C[CH2:3][O:2]C=[CH:1]1
product: CCC(=O)[C@H]1C[CH2:3][C@H:1]1C=[O:2]
bonds: broken O2–C3; formed C1–C3
barrier: 72.4 ± 2.0 kcal/mol

reactant: CCC(=O)C1[CH:1]=C[O:2][CH2:3][CH2:4]1
product: CCC(=O)C([CH2:1]C=[O:2])[CH:4]=[CH2:3]
bonds: broken O2–C3, C4–H5; formed C1–H5
barrier: 72.5 ± 0.4 kcal/mol

reactant: C[CH2:1]C(C1C=COCC1)=[O:2]
product: C/[CH:1]=C(/C1C=COCC1)[OH:2]
bonds: broken C1–H3; formed O2–H3
barrier: 75.2 ± 0.4 kcal/mol

reactant: C[CH2:1][C:2](=O)[CH:3]1C=[CH:4]OCC1
product: C1=[CH:3]CCO[CH2:4]1.C[CH:1]=[C:2]=O
bonds: broken C1–H5, C2–C3; formed C4–H5
barrier: 79.8 ± 0.5 kcal/mol

reactant: O=[C:3](C1C=COCC1)[CH2:2][CH3:1]
product: O=[CH:3]C1C=COCC1.[CH2:1]=[CH2:2]
bonds: broken C1–H4, C2–C3; formed C3–H4
barrier: 87.5 ± 0.4 kcal/mol

reactant: CCC(=O)[CH:1]1C=[CH:2]O[CH2:3][CH2:4]1
product: CCC(=O)/[CH:1]=C\[CH2:2]O[CH:3]=[CH2:4]
bonds: broken C1–C4, C3–H5; formed C2–H5
barrier: 96.2 ± 0.4 kcal/mol

reactant: NN[C@@H](O)[C@@H](Br)[C@H:1]([OH:2])[F:3]
product: NN[C@@H](O)[C@@H](Br)[CH:1]=[O:2].[FH:3]
bonds: broken C1–F3, O2–H4; formed F3–H4
barrier: 46.0 ± 0.6 kcal/mol

reactant: N[NH:1][C@H:2]([C@@H](Br)[C@H](O)F)[OH:3]
product: N/[N:1]=[CH:2]/[C@@H](Br)[C@H](O)F.[OH2:3]
bonds: broken N1–H4, C2–O3; formed O3–H4
barrier: 62.4 ± 0.7 kcal/mol

reactant: O[C@H](F)[C@@H:3]([C@H:2](O)N[NH2:1])[Br:4]
product: OC(F)/[CH:3]=[C:2](/O)N[NH3+:1].[Br-:4]
bonds: broken C2–H5, C3–Br4; formed N1–H5
barrier: 65.5 ± 0.6 kcal/mol

reactant: NN[C@@H](O)[C@@H:1]([Br:2])[C@@H:3](F)[OH:4]
product: NN[C@@H](O)[C@@H:1]([C@H:3](F)[Br:2])[OH:4]
bonds: broken C1–Br2, C3–O4; formed C1–O4, Br2–C3
barrier: 69.8 ± 0.6 kcal/mol

reactant: CN(C(F)=C=C=[CH2:1])[OH:2]
product: C/[N+](=C(\F)C#C[CH3:1])[O-:2]
bonds: broken O2–H3; formed C1–H3
barrier: 29.4 ± 0.6 kcal/mol

reactant: C=[C:1]=[C:2]=C(F)[N:3](C)[OH:4]
product: C=[C:1]([C:2]1=C(F)[N:3]1C)[OH:4]
bonds: broken N3–O4; formed C1–O4, C2–N3
barrier: 58.1 ± 2.1 kcal/mol

reactant: C/N=C(\Cl)[NH:1]N.NOC1[CH2:2][O:3]1
product: C/N=C(\Cl)[N:1](N)[CH2:2]C(ON)[OH:3]
bonds: broken N1–H4, C2–O3; formed N1–C2, H4–O3
barrier: 47.4 ± 0.8 kcal/mol

reactant: C/N=C(\Cl)N[NH2:1].NOC1[CH2:2][O:3]1
product: C/N=C(\Cl)N[NH:1][CH2:2]C(ON)[OH:3]
bonds: broken N1–H4, C2–O3; formed N1–C2, H4–O3
barrier: 47.6 ± 0.8 kcal/mol

reactant: CC(SC=S)[NH2:3].O=[C:1]1SC[SiH2:2]1
product: CC(SC=S)[NH:3][SiH2:2]CS[CH:1]=O
bonds: broken C1–Si2, N3–H4; formed C1–H4, Si2–N3
barrier: 31.4 ± 0.8 kcal/mol

reactant: C1[SiH2:2]C(=[O:1])[S:3]1.CC(N)S[CH:4]=[S:5]
product: CC(N)S[CH:4]([O:1][C-]1[SiH:2]2C[S+:3]12)[SH:5]
bonds: broken Si2–H6; formed O1–C4, Si2–S3, H6–S5
barrier: 51.8 ± 0.8 kcal/mol

reactant: C=[C:1]1[CH2:2][C:3](=S)[O:4]1
product: C=[C:1]=[CH2:2].S=[C:3]=[O:4]
bonds: broken C1–O4, C2–C3
barrier: 50.4 ± 0.5 kcal/mol

reactant: C=[C:1]1[CH2:2][C:3](=S)[O:4]1
product: C=[C:1]=[O:4].S=[C:3]=[CH2:2]
bonds: broken C1–C2, C3–O4
barrier: 52.0 ± 2.0 kcal/mol

reactant: C=C1O[C:2](=[S:3])[CH2:1]1
product: C=C1O[C@H:2]2[C@@H:1]1[S:3]2
bonds: broken C1–H4; formed C1–S3, C2–H4
barrier: 65.1 ± 0.4 kcal/mol

reactant: CC(C)(C)[O:2]C(=[NH2+])[CH2:1]N
product: CC(C)(C)[OH+:2]/C(N)=[CH:1]/N
bonds: broken C1–H3; formed O2–H3
barrier: 76.0 ± 0.7 kcal/mol

reactant: C[C:2](C)(OC(CN)=[NH2+:1])[CH3:3]
product: C[C:2](C)=[O+]C(CN)=[NH:1].[CH4:3]
bonds: broken N1–H4, C2–C3; formed H4–C3
barrier: 76.7 ± 0.6 kcal/mol

reactant: CS[CH2:1]/N=[CH:2]/N.N=C[C:4](Cl)=[CH2:3]
product: CS/[CH:1]=N/[C@@H:2](N)[CH2:3][C@H:4](Cl)C=N
bonds: broken C1–H5; formed C2–C3, H5–C4
barrier: 39.8 ± 0.8 kcal/mol

reactant: CSC/N=[CH:1]/N.ClC(C=[NH:3])=[CH2:2]
product: CSC/N=[C:1](/N)[CH2:2]/C(Cl)=C\[NH2:3]
bonds: broken C1–H4; formed C1–C2, H4–N3
barrier: 41.0 ± 0.8 kcal/mol

reactant: CSC/[N:1]=[CH:2]/N.N=[CH:4]C(Cl)=[CH2:3]
product: CSC[N:1]([CH2:2]N)[CH2:3]C(Cl)=[C:4]=N
bonds: broken C4–H5; formed N1–C3, C2–H5
barrier: 47.0 ± 0.8 kcal/mol